Calculated reactions, lowest barriers found (gas phase, no zero-point energy; products in contact; ±3 kJ/mol)

CCC1=N[C@](N)(Cl)[C@H](N)N1

| product | barrier (kJ/mol) | reaction energy (kJ/mol) |
|---|---|---|
| CCC1=NC([NH3+])C(N)=N1.[Cl-] | 186 | -26 |
| CCC1=[NH+]C(N)C(=N)N1.[Cl-] | 258 | +10 |